Lowest calculated barriers found (gas phase, no zero-point energy; products apart; ±0.8 kcal/mol)

From C=COC(/C=C/C(F)F)OC(F)(F)F

| product | barrier (kcal/mol) | reaction energy (kcal/mol) | kind |
|---|---|---|---|
| O=CCC(/C=C/OC(F)(F)F)C(F)F | 32.4 | -15.4 | [3,3] sigmatropic shift |
| O=CCC(/C=C\OC(F)(F)F)C(F)F | 32.7 | -15.7 | [3,3] sigmatropic shift |
| CC=O.FC(F)C=C=COC(F)(F)F | 63.3 | +24.4 | loss of acetaldehyde |
| C=COC(C=C=CF)OC(F)(F)F.F | 81.8 | +35.5 | loss of hydrogen fluoride |
| O=C/C=C/C(F)F.O=CCC(F)(F)F | 95.1 | -1.8 |  |

From C=COC(/C=C/N)SC

| product | barrier (kcal/mol) | reaction energy (kcal/mol) | kind |
|---|---|---|---|
| CS/C=C/C(N)CC=O | 29.7 | -13.9 | [3,3] sigmatropic shift |
| CS/C=C\C(N)CC=O | 34.8 | -13.0 | [3,3] sigmatropic shift |
| C=CO/C=C\CN.C=S | 45.8 | +32.3 |  |
| C=COC(CC=N)SC | 66.4 | -0.6 | [1,3] hydrogen shift |
| C=C.CSC(=O)/C=C/N | 66.8 | -9.5 | loss of ethylene |